Isomers by computed energy, kJ/mol (gas phase, electronic energies; best shapes found)

isomer,energy
C[C@H]1C[C@@](C)(CF)[C@@H](O)P1,0
C[C@@H](CF)C[C@H](C)PC=O,48 ± 3
C[C@H](P)C[C@](C)(C=O)CF,53 ± 3

isomer,energy
[C]1CC=PN1,0
[C-]1=CC=[PH]=[NH+]1,17 ± 2
C=CC1=PN1,54 ± 2
[C-]1=CCP=[NH+]1,80 ± 2

isomer,energy
C[C@H]1CC[C@@](N)(F)C(=S)N1,0
C[C@H]1CC[C@@](N)(F)C(S)=N1,49 ± 3
CCC(C)NC(=S)C(=N)F,56 ± 3
C/C=C/CC(N)(F)C(N)=S,63 ± 3
C/C=N\C(=S)C(N)(F)CC,112 ± 3
C/C=C/CC(N)(F)C(=N)S,115 ± 3
CC(=N)CCC(N)(F)C=S,130 ± 3

isomer,energy
C=CC(C)(Cl)C(C)(C)C=O,0
C/C(=C/CCl)C(C)(C)C=O,2 ± 3
C[C@H]1C[C@]1(Cl)C(C)(C)C=O,22 ± 3
CC(C)=COC/C=C(/C)Cl,54 ± 3

isomer,energy
CC1=C(C)C(=S)CCC1,0
CC1=CCCC(S)=C1C,26 ± 3
C[C@]12C[C@H]1CCCC2=S,54 ± 3
CC/C=C(/C)C(C)=C=S,121 ± 3

isomer,energy
CC1=NCC(Cl)=CC1,0
C=C1CC=CC(Cl)N1,19 ± 2
C=C1CC=C(Cl)CN1,37 ± 2
CC1=[NH+][CH-]C(Cl)=CC1,111 ± 2
C=C1[CH-]C=C(Cl)C[NH2+]1,221 ± 2

isomer,energy
C=CC[SiH2]CC,0
CC[Si@H]1C[C@@H]1C,39 ± 2
C/C=[SiH]\C(C)C,89 ± 2

isomer,energy
CCCC1(O)CCOC1,0
CCCC(=O)COCC,19 ± 2
CCCC(=O)CCOC,21 ± 2
C=CC(O)(CO)CCC,36 ± 2

isomer,energy
CNNC(=O)C(=S)C(N)P,0
CN[S+]1NC([O-])=C1C(N)P,112 ± 3
CNS12=[NH+]C1([O-])C=2C(N)P,121 ± 3
CNS/C(=C1\NO1)C(N)P,271 ± 3

isomer,energy
C/C=C1\[BH-](F)C=[NH+]N1P,0
C/C=C1\BC(F)NN1P,131 ± 3
C/C=C/BC(F)/N=N/P,174 ± 3
C/C=C1\[BH2-]C(F)N=[N+]1P,209 ± 3
C/C=C1\BC(F)[NH2+]N1[PH-],303 ± 3